Computed reactions and their energies (electronic energies, gas phase; reactants and products apart; from a machine-learned potential, ±0.4 kcal/mol)

**C=N.O=COO**
  NCOOC=O   reaction energy -19.7 kcal/mol  (addition)
  C=NC(O)OO   reaction energy -3.8 kcal/mol  (addition)
  OOC1NCO1   reaction energy 6.0 kcal/mol  ([2+2] cycloaddition)
  C=N.OO.[C-]#[O+]   reaction energy 12.3 kcal/mol  (loss of carbon monoxide)